Calculated start, saddle point and product (gas phase, no zero-point energy; ±0.03 eV)

CN[SiH2]CC(C)CF → CN[SiH](F)CC(C)C

Start (Å)
C 3.4 0.3 -0.6
N 2.5 -0.7 -0.2
Si 0.8 -0.7 -0.6
C -0.1 0.5 0.6
C -1.6 0.5 0.6
C -2.2 -0.7 1.3
C -2.2 0.7 -0.8
F -2.0 -0.5 -1.6
H 2.9 1.1 -1.0
H 4.0 0.6 0.3
H 4.1 -0.0 -1.3
H 2.9 -1.6 0.2
H 0.6 -0.2 -2.0
H 0.3 -2.1 -0.4
H 0.2 0.2 1.6
H 0.3 1.5 0.4
H -2.0 1.4 1.2
H -1.9 -0.8 2.3
H -3.3 -0.7 1.3
H -1.9 -1.6 0.8
H -1.8 1.5 -1.3
H -3.3 0.8 -0.7

Saddle point (Å), 2.58 eV above the start
C 3.1 0.2 -1.4
N 2.2 -0.8 -0.8
Si 0.6 -0.7 -0.3
C -0.0 0.3 1.2
C -1.5 0.6 0.8
C -2.4 -0.5 1.4
C -1.7 0.8 -0.6
F -1.0 -1.0 -1.1
H 2.4 1.0 -1.8
H 3.8 0.6 -0.8
H 3.6 -0.3 -2.3
H 2.7 -1.7 -0.6
H 0.4 0.6 -1.2
H 0.5 -2.1 0.2
H 0.0 -0.1 2.2
H 0.5 1.3 1.2
H -1.8 1.6 1.2
H -2.4 -0.4 2.5
H -3.5 -0.3 1.1
H -2.2 -1.4 1.0
H -1.2 1.6 -1.1
H -2.6 0.4 -1.1

Product (Å), -2.57 eV from the start
C 3.2 -0.1 -0.7
N 2.3 -1.2 -0.1
Si 0.6 -1.2 -0.0
C 0.0 0.4 0.7
C -1.5 0.8 0.5
C -2.4 -0.4 0.9
C -1.8 1.3 -0.9
F -0.1 -1.4 -1.4
H 2.6 0.8 -0.7
H 4.1 -0.0 -0.2
H 3.4 -0.4 -1.7
H 2.8 -2.1 -0.0
H -1.6 0.5 -1.6
H 0.3 -2.4 0.8
H 0.3 0.4 1.8
H 0.6 1.2 0.3
H -1.7 1.6 1.2
H -2.1 -0.7 1.9
H -3.4 -0.0 0.9
H -2.3 -1.2 0.2
H -1.1 2.1 -1.2
H -2.8 1.6 -1.0

Changing bonds at start, saddle and product (Å; atoms numbered as listed): Si3–H13 1.48, 1.58, 3.20; C7–F8 1.39, 2.07, 3.21; Si3–F8 2.97, 1.74, 1.60; C7–H13 3.22, 2.20, 1.09


C#CCC(=O)/C=C(/C)[O-] → CC(=O)C1C=[C-]CC1=O (ring closure (ring of 5))

Start (Å)
C -0.6 1.1 1.1
C -0.6 -0.5 0.9
O -1.3 -1.1 1.7
C 0.3 -1.0 -0.0
C 1.2 -0.3 -0.9
O 1.5 0.9 -1.0
C 2.1 -1.2 -1.8
C -2.0 1.6 1.1
C -3.1 2.0 1.0
H -0.2 1.3 2.1
H -0.0 1.5 0.3
H 0.3 -2.1 -0.1
H 3.1 -1.1 -1.5
H 1.9 -0.9 -2.8
H 1.8 -2.3 -1.7
H -4.1 2.4 1.0

Saddle point (Å), 1.57 eV above the start
C -0.2 1.0 1.9
C 0.1 -0.4 1.6
O 0.3 -1.3 2.4
C -0.0 -0.7 0.1
C 0.8 -0.1 -0.8
O 1.6 0.9 -0.6
C 0.8 -0.6 -2.3
C -1.4 1.4 1.1
C -1.6 0.7 0.1
H -0.4 1.1 3.0
H 0.6 1.7 1.7
H -0.4 -1.7 -0.1
H 1.8 -0.8 -2.6
H 0.4 0.1 -2.9
H 0.2 -1.5 -2.3
H -2.2 0.6 -0.8

Product (Å), 0.90 eV from the start
C -0.3 1.1 1.9
C 0.1 -0.3 1.6
O 0.4 -1.2 2.4
C -0.2 -0.5 0.1
C 0.9 -0.3 -0.8
O 2.0 0.2 -0.4
C 0.7 -0.7 -2.2
C -1.4 1.5 0.9
C -1.3 0.6 -0.1
H -0.5 1.2 3.0
H 0.6 1.8 1.8
H -0.6 -1.5 -0.0
H 1.6 -0.4 -2.8
H -0.2 -0.2 -2.6
H 0.6 -1.7 -2.3
H -1.9 0.6 -1.0

Changing bonds at start, saddle and product (Å; atoms numbered as listed): C4–C9 4.70, 2.12, 1.55


CCC(C)(C)C(=O)OC(C)F → C=CF.CCC(C)(C)C(=O)O

Start (Å)
C -0.9 -3.1 0.6
C -0.4 -2.0 -0.3
C -0.0 -0.7 0.4
C 1.2 -0.9 1.3
C -1.2 -0.1 1.2
C 0.3 0.3 -0.7
O 0.3 0.2 -1.9
O 0.7 1.5 -0.1
C 1.1 2.5 -1.0
C 0.0 3.3 -1.5
F 2.0 3.3 -0.3
H -1.7 -2.9 1.2
H -0.0 -3.4 1.3
H -1.1 -4.0 0.0
H 0.4 -2.3 -1.0
H -1.3 -1.8 -1.0
H 0.9 -1.6 2.1
H 2.0 -1.3 0.7
H 1.5 0.0 1.8
H -0.9 0.8 1.7
H -1.5 -0.8 2.0
H -2.1 0.0 0.6
H 1.7 2.0 -1.8
H -0.5 3.8 -0.7
H -0.7 2.7 -2.1
H 0.4 4.1 -2.1

Saddle point (Å), 2.36 eV above the start
C -0.8 -3.1 0.4
C -0.4 -1.8 -0.4
C -0.1 -0.6 0.5
C 1.1 -0.9 1.4
C -1.3 -0.2 1.4
C 0.2 0.5 -0.4
O -0.6 0.8 -1.3
O 1.2 1.2 -0.1
C 1.4 2.9 -1.1
C 0.3 3.1 -1.9
F 1.5 3.6 0.1
H -1.7 -3.0 1.0
H -0.0 -3.5 1.0
H -1.1 -3.9 -0.3
H 0.4 -2.1 -1.0
H -1.2 -1.5 -1.0
H 0.8 -1.7 2.1
H 2.0 -1.2 0.9
H 1.4 -0.1 2.0
H -1.1 0.7 1.9
H -1.6 -1.0 2.1
H -2.2 -0.0 0.7
H 2.4 2.6 -1.4
H -0.4 3.9 -1.6
H -0.3 1.9 -1.7
H 0.5 3.1 -3.0

Product (Å), 0.82 eV from the start
C -0.8 -3.2 0.2
C -0.4 -1.9 -0.4
C 0.0 -0.8 0.7
C 1.2 -1.3 1.5
C -1.1 -0.5 1.6
C 0.4 0.4 -0.1
O -0.7 1.0 -0.7
O 1.5 0.8 -0.3
C 0.9 3.9 -1.3
C 0.3 3.8 -2.4
F 0.6 4.8 -0.3
H -1.7 -3.1 0.9
H -0.0 -3.7 0.8
H -1.1 -3.9 -0.6
H 0.4 -2.1 -1.1
H -1.2 -1.5 -1.0
H 1.0 -2.1 2.1
H 2.0 -1.6 0.8
H 1.6 -0.5 2.1
H -0.9 0.3 2.3
H -1.4 -1.3 2.3
H -2.0 -0.2 1.1
H 1.8 3.3 -0.9
H -0.6 4.4 -2.6
H -0.3 1.8 -1.1
H 0.6 3.0 -3.1

Changing bonds at start, saddle and product (Å; atoms numbered as listed): O8–C9 1.42, 1.94, 3.28; C10–H25 1.09, 1.35, 2.41; O7–H25 2.76, 1.25, 0.97